Lowest calculated barriers found (gas phase, no zero-point energy; reactants and products apart; closed-shell steps only)

CCN=C=C=O.C[C@]1(Cl)[C@@H]2O[C@@H]21
1. CC/N=C1/C(=O)O[C@@H]2[C@H]1[C@@]2(C)Cl; ΔE = -115.1 ± 0.8 kcal/mol; activation energy 24.5 ± 0.9 kcal/mol
2. CC/N=C/C(=O)C[C@]1(Cl)[C@@H]2O[C@@H]21; ΔE = -53.5 ± 0.8 kcal/mol; activation energy 39.0 ± 2.2 kcal/mol  (addition)

CC(=O)NC=C=Cc1ccco1
1. CC(=O)/N=C/C=C\c1ccco1; ΔE = -10.2 ± 0.8 kcal/mol; activation energy 58.7 ± 0.8 kcal/mol  ([1,3] hydrogen shift)
2. C[C@@]12NC=C(C=C3OC=C[C@@H]31)O2; ΔE = 42.4 ± 0.8 kcal/mol; activation energy 61.0 ± 0.8 kcal/mol
3. C.O=C=NC=C=Cc1ccco1; ΔE = 18.2 ± 0.8 kcal/mol; activation energy 86.8 ± 0.8 kcal/mol  (loss of methane)

CC/C(Cl)=C(\CC)C(C)(C)F
1. C=C(C)/C(CC)=C(\Cl)CC.F; ΔE = 14.5 ± 0.8 kcal/mol; activation energy 55.2 ± 0.8 kcal/mol  (loss of hydrogen fluoride)

NC(C#CF)CO
1. C=O.NC=C=CF; ΔE = 3.2 ± 0.5 kcal/mol; activation energy 42.5 ± 0.5 kcal/mol  (loss of formaldehyde)
2. OCC1[C-]=C(F)[NH2+]1; ΔE = 37.1 ± 0.5 kcal/mol; activation energy 45.2 ± 0.5 kcal/mol  (ring closure (ring of 4))
3. C#CF.N=CCO; ΔE = 19.7 ± 0.5 kcal/mol; activation energy 64.6 ± 0.5 kcal/mol
4. C=C(N)C#CF.O; ΔE = 6.4 ± 0.5 kcal/mol; activation energy 70.4 ± 0.5 kcal/mol  (loss of water)
5. NC1C=C(F)OC1; ΔE = -43.5 ± 0.5 kcal/mol; activation energy 76.1 ± 0.5 kcal/mol
6. C=O.NCC#CF; ΔE = 21.6 ± 0.5 kcal/mol; activation energy 95.4 ± 0.5 kcal/mol  (loss of formaldehyde)

C=C1CC(=C)C1(C)CC
1. C=C.C=C1CC(C)=C1C; ΔE = 21.9 ± 0.4 kcal/mol; activation energy 58.2 ± 0.4 kcal/mol  (loss of ethylene)
2. C=C1[C@@H]2C[C@@H]2[C@@]1(C)CC; ΔE = 7.1 ± 0.4 kcal/mol; activation energy 66.6 ± 0.4 kcal/mol
3. C=C1C[C@@]2(C)[C@H](C)[C@@]12C; ΔE = 3.7 ± 0.4 kcal/mol; activation energy 83.7 ± 2.0 kcal/mol
4. CCC1(C)[C@@]23CC[C@]12C3; ΔE = 30.8 ± 0.4 kcal/mol; activation energy 83.9 ± 2.4 kcal/mol
5. C=C1C[C@@H]2CCC[C@@]12C; ΔE = 7.9 ± 0.4 kcal/mol; activation energy 110.0 ± 0.4 kcal/mol

C=C(F)C1CC=NC1
1. C=NC1CC=C(F)C1; ΔE = 6.4 ± 0.6 kcal/mol; activation energy 62.7 ± 0.6 kcal/mol  ([3,3] sigmatropic shift)
2. C=CN1CC=C(F)C1; ΔE = 12.9 ± 0.6 kcal/mol; activation energy 72.1 ± 0.6 kcal/mol  ([3,3] sigmatropic shift)
3. C#CC1CC=NC1.F; ΔE = 27.9 ± 0.6 kcal/mol; activation energy 74.4 ± 0.6 kcal/mol  (loss of hydrogen fluoride)
4. C=C=C1CC=NC1.F; ΔE = 25.9 ± 0.6 kcal/mol; activation energy 76.0 ± 0.6 kcal/mol  (loss of hydrogen fluoride)
5. C=C(F)C1C[C]NC1; ΔE = 33.1 ± 0.6 kcal/mol; activation energy 79.0 ± 0.6 kcal/mol  ([1,2] hydrogen shift)
6. F[C@@]12C[C@H]3C[C@@H]1CN32; ΔE = 29.4 ± 0.6 kcal/mol; activation energy 94.9 ± 0.6 kcal/mol

C[Si](C)(C)C=C=Cc1ccncc1
1. C[Si](C)(C)C#C/C=C1/C=CN=CC1; ΔE = 21.2 ± 0.9 kcal/mol; activation energy 58.6 ± 0.9 kcal/mol  ([1,5] hydrogen shift)

C=C(C)C=C=CC(F)F
1. CC1=C/C(=C/C(F)F)C1; ΔE = -4.9 ± 0.6 kcal/mol; activation energy 36.6 ± 0.7 kcal/mol  (ring closure (ring of 4))
2. CC(C)=CC#CC(F)F; ΔE = 2.3 ± 0.6 kcal/mol; activation energy 52.5 ± 0.6 kcal/mol  ([1,5] hydrogen shift)
3. C=C(C)C#C/C=C\F.F; ΔE = 18.6 ± 0.6 kcal/mol; activation energy 72.8 ± 0.7 kcal/mol  (loss of hydrogen fluoride)
4. C=C(C)/C=C/C=C(F)F; ΔE = -11.3 ± 0.6 kcal/mol; activation energy 74.9 ± 0.7 kcal/mol  ([1,3] hydrogen shift)
5. C=C(C)C=C=C=CF.F; ΔE = 28.9 ± 0.6 kcal/mol; activation energy 77.2 ± 0.6 kcal/mol  (loss of hydrogen fluoride)

CC#CC=C=CCC#N
1. C/C=C1C=C\1/C=C\C#N; ΔE = 8.1 ± 0.7 kcal/mol; activation energy 51.4 ± 0.6 kcal/mol
2. CC#CC=C=CC1C=N1; ΔE = 41.6 ± 0.6 kcal/mol; activation energy 78.8 ± 2.1 kcal/mol

FC(F)C=C=C[SiH3]
1. C#C/C=C/F.F[SiH3]; ΔE = -8.4 ± 0.5 kcal/mol; activation energy 49.6 ± 0.6 kcal/mol
2. C#CC([SiH3])C(F)F; ΔE = 4.4 ± 0.5 kcal/mol; activation energy 51.6 ± 0.5 kcal/mol  ([1,3] shift of a group)
3. FC(F)CC1=C[SiH2]1; ΔE = 1.7 ± 0.5 kcal/mol; activation energy 58.2 ± 0.5 kcal/mol
4. F.F/C=C/C#C[SiH3]; ΔE = 12.8 ± 0.5 kcal/mol; activation energy 65.7 ± 0.5 kcal/mol  (loss of hydrogen fluoride)
5. F.F/C=C\C#C[SiH3]; ΔE = 12.9 ± 0.5 kcal/mol; activation energy 68.1 ± 0.6 kcal/mol  (loss of hydrogen fluoride)
6. FC(F)=C/C=C\[SiH3]; ΔE = -6.8 ± 0.5 kcal/mol; activation energy 74.1 ± 0.5 kcal/mol  ([1,3] hydrogen shift)
7. F.FC=C=C=C[SiH3]; ΔE = 30.2 ± 0.5 kcal/mol; activation energy 77.3 ± 0.5 kcal/mol  (loss of hydrogen fluoride)
8. F[C@@H]1C(=C[SiH3])[C@H]1F; ΔE = 23.7 ± 0.5 kcal/mol; activation energy 80.3 ± 0.5 kcal/mol

C=C(OC#N)C(C)N(C)C
1. C#CC(C)N(C)C.N=C=O; ΔE = 5.0 ± 0.7 kcal/mol; activation energy 46.0 ± 0.7 kcal/mol  (loss of isocyanic acid)
2. C=C=C(C)N(C)C.N=C=O; ΔE = 1.1 ± 0.7 kcal/mol; activation energy 48.0 ± 0.7 kcal/mol  (loss of isocyanic acid)
3. C/C=C(\C)OC#N.C=NC; ΔE = 11.6 ± 0.7 kcal/mol; activation energy 60.5 ± 0.8 kcal/mol
4. CC(c1c[nH+][c-]o1)N(C)C; ΔE = 1.0 ± 0.7 kcal/mol; activation energy 74.6 ± 0.7 kcal/mol

C=C(C)/C(C)=C\S
1. CC(C)=C(C)C=S; ΔE = -4.5 ± 0.5 kcal/mol; activation energy 22.4 ± 0.5 kcal/mol  ([1,5] hydrogen shift)
2. CC1=C(C)C(S)C1; ΔE = 3.5 ± 0.5 kcal/mol; activation energy 46.0 ± 0.5 kcal/mol  (ring closure (ring of 4))
3. C[C@@H]1C[C@@]1(C)C=S; ΔE = 4.9 ± 0.5 kcal/mol; activation energy 48.7 ± 2.1 kcal/mol
4. C=C(C)C(C)C=S; ΔE = 1.8 ± 0.5 kcal/mol; activation energy 63.7 ± 0.5 kcal/mol  ([1,3] hydrogen shift)
5. C.C=C=C(C)C=S; ΔE = 27.7 ± 0.5 kcal/mol; activation energy 74.3 ± 0.5 kcal/mol  (loss of methane)